[1,3] hydrogen shift: 15 computed examples (gas phase, electronic energies; closed-shell steps only; from a machine-learned potential, ±3 kJ/mol)

barrier in kJ/mol
NN1CCOC1S → N[NH+]1CCOC1[S-]: 114
C/C=N/SC(C)(N)C(O)=S → C/C=N/SC(C)(N)C(=O)S: 142
C=C=C(N)OC(C)ON → C=CC(=N)OC(C)ON: 197
CCN(O)C(=O)NO → CCN(O)/C(O)=N\O: 210
O=C(CS)C(=O)PC(O)Cl → O=C(CS)/C(O)=P\C(O)Cl: 215
C/C(O)=C(\F)CN=O → CC(=O)C(F)CN=O: 252
C/C(=N/S)SC(C)C → C=C(NS)SC(C)C: 260
CCC(=S)C(=O)OC(C)Cl → C/C=C(/S)C(=O)OC(C)Cl: 260
CO/C(=C/C(C)=O)C(F)=S → COC(=C=C(C)O)C(F)=S: 260
CCC(O)([SiH2]Br)C(C)C → CCC([OH2+])([SiH-]Br)C(C)C: 265
C[C@@H]1CC=C(O)[C@]1(C)Cl → C[C@@H]1CCC(=O)[C@]1(C)Cl: 281
NN1CCOC1S → [NH3+]N1[CH-]COC1S: 299
C[C@@H](O/C=C\Br)[C@H](N)CS → C[C-](O/C=C\Br)C([NH3+])CS: 302
CC1NC(F)=NC1=O → Cc1[nH]c(F)nc1O: 310
CCC(=O)C(F)(Cl)CN → C/C=C(\O)C(F)(Cl)CN: 327